Partners for OCC1CO1: lowest calculated barriers found (gas phase, no zero-point energy; reactants and products apart; closed-shell steps only)

| partner | products | barrier (eV) | reaction energy (eV) |
|---|---|---|---|
| dimethylborane | CB(C)COCCO | 1.50 ± 0.02 | -1.37 ± 0.02 |
| N,N-dimethylvinylamine | C[C@@H](OC[C@@H]1CO1)N(C)C | 1.53 ± 0.03 | -0.66 ± 0.03 |
| hydrazine | NNCC(O)CO | 2.14 ± 0.02 | -1.43 ± 0.02 |
| cyclopentadiene | C1=C[C@@H](OC[C@H]2CO2)CC1 | 2.24 ± 0.02 | -0.43 ± 0.02 |
| ethanol | CC(O)CO.CC=O | 2.55 ± 0.01 | -1.14 ± 0.01 |
| trimethylphosphine | C.CP(C)OCC1CO1 | 3.24 ± 0.03 | -0.39 ± 0.03 |